Computed activation energies (gas phase, electronic energies; relative to separate molecules; closed-shell steps only)

C#CC[S:1][S:2][CH2:3]C#CC → C#CC[SH:1].CC#C[CH:3]=[S:2] (fragmentation): broken S1–S2, C3–H4; formed S1–H4; barrier 68.4 ± 0.6 kcal/mol

ClC([CH3:1])=[C:2]1CC1.O/C=C(/O)[C:4]#[CH:3] → O/C=C(/O)[C:4]([C:2]1(C(Cl)=[CH2:1])CC1)=[CH2:3] (addition): broken C1–H5; formed C2–C4, H5–C3; barrier 31.6 ± 0.8 kcal/mol

C#C/C(=C\O)[OH:3].C[C:1](Cl)=[C:2]1CC1 → C#C/C(=C\O)[O:3][C:2]1([CH:1](C)Cl)CC1 (addition): broken O3–H4; formed C1–H4, C2–O3; barrier 50.1 ± 0.8 kcal/mol

C#CCC[S:1]SC[N+:2](=O)[O-:3] → C#CCC[S:1](SC[N:2]=O)=[O:3] ([1,4] shift of a group): broken N2–O3; formed S1–O3; barrier 55.8 ± 0.7 kcal/mol

C#CC[CH2:1]SSC[N+](=O)[O-:2] → C#CC/[CH:1]=[S+]\SCN([O-])[OH:2] ([1,6] hydrogen shift): broken C1–H3; formed O2–H3; barrier 59.9 ± 2.1 kcal/mol

C#CCCSS[CH2:1][N+](=O)[O-:2] → C#CCCSS/[CH:1]=[N+](\[O-])[OH:2] ([1,3] hydrogen shift): broken C1–H3; formed O2–H3; barrier 61.0 ± 0.7 kcal/mol

C#CCCSS[CH2:1][N+:2](=O)[O-:3] → C#CCCSS[CH2:1][O:3][N:2]=O ([1,2] shift of a group): broken C1–N2; formed C1–O3; barrier 61.5 ± 0.7 kcal/mol

C#CCCS[S:1]C[N+:2](=O)[O-:3] → C#CCCS[S:1](C[N:2]=O)=[O:3] ([1,3] shift of a group): broken N2–O3; formed S1–O3; barrier 75.7 ± 2.2 kcal/mol

c1ccc(OCS[S:2][CH2:1][OH:3])cc1 → [CH2:1]=[O:3].c1ccc(OCS[SH:2])cc1 (loss of formaldehyde): broken C1–S2, O3–H4; formed S2–H4; barrier 65.4 ± 0.8 kcal/mol

OCSS[CH2:1][O:2]c1cccc[cH:3]1 → OCSS[CH2:1][CH:3]1C=CC=CC1=[O:2] ([1,3] shift of a group): broken C1–O2; formed C1–C3; barrier 81.1 ± 2.2 kcal/mol

OCSS[CH2:1][O:2][c:3]1ccccc1 → OCSS[CH:1]=[O:2].c1cc[cH:3]cc1 (fragmentation): broken C1–H4, O2–C3; formed C3–H4; barrier 103.3 ± 0.9 kcal/mol